Loss of hydrogen chloride: 5 computed examples (electronic energies, gas phase; products apart; closed-shell steps only; ±0.6 kcal/mol)

barrier, reaction energy in kcal/mol
C=C=C(NCC)C(O)(F)Cl | C=C=C(NCC)C(=O)F.Cl | 30.8 | -4.5
CC(Cl)CSS | C/C=C\SS.Cl | 58.6 | +19.6
C[C@@]1(F)C[C@@]1(O)Cl | CC1(F)C=C1O.Cl | 61.8 | +32.4
COC[C@@]1(Cl)[C@H](O)[C@H]1F | COC/C(C=O)=C\F.Cl | 33.0 | -6.7
C=C(Cl)C#CSNC | C#CC#CSNC.Cl | 65.9 | +26.9